Loss of ethane, calculated (electronic energies, gas phase; products apart; closed-shell steps only; ±0.6 kcal/mol)

barrier, reaction energy in kcal/mol
C=C=C(C)C(S)CC>>C=C=C(C)C=S.CC  79.4  16.8
CC[C@@](C)(P)[C@@H](C)CF>>CC.CC(=P)C(C)CF  85.8  17.3
CCC(C)(N)CS>>CC.CC(=N)CS  100.2  15.4
CCC(C)(N)C(N)N>>CC.CC(=N)C(N)N  101.0  17.0
CCC(N)(C#CF)N(C)SC>>CC.CSN(C)C(=N)C#CF  103.0  6.5
CCC(C)(C)CCN>>C=C(C)CCN.CC  110.5  20.7